Addition, calculated (electronic energies, gas phase; relative to separate molecules; closed-shell steps only)

(reaction energy, barrier; kcal/mol)
- C=CO.O=C=NCCCl → C=COC(=O)NCCCl: -19.2 ± 0.6, 34.7 ± 0.6
- C=P.NCN=C=O → CPNCN=C=O: -32.1 ± 0.5, 29.7 ± 0.5
- Cl.O=C=NCCF → O/C(Cl)=N/CCF: 2.6 ± 0.5, 29.1 ± 0.5
- CC(C)(C)CN=C=O.[N-]=[N+]=N → CC(C)(C)C/N=C(/O)N=[N+]=[N-]: -2.7 ± 0.8, 36.5 ± 0.8
- CC(=O)CN=C=O.CS → CC(=O)CNC(=O)CS: -19.6 ± 0.6, 72.4 ± 0.6
- C=P.O=C=NCc1ccc(F)cc1 → C=PC(=O)NCc1ccc(F)cc1: -20.9 ± 0.9, 54.6 ± 0.9
- CC(=O)O.COC(=O)CN=C=O → COC(=O)C/N=C(/O)OC(C)=O: 6.2 ± 0.8, 49.8 ± 0.8
- C/C=C1\SC1F.C[C@H]1CO[C@@H]1S → CC(SC1OCC1C)[C-]1[SH+]C1F: 23.9 ± 0.8, 38.7 ± 0.8
- CCCN=C=O.O=[O+][O-] → CCC(N=C=O)OOO: -49.6 ± 0.6, 20.6 ± 2.1
- C=CO.O=C=NCC=O → O=C=NCC(O)CC=O: -26.1 ± 0.6, 12.6 ± 0.6
- C1=CCC=C1.O=C=NCCF → O=CN(CCF)C1C=CC=C1: -7.2 ± 0.8, 66.1 ± 0.8
- O.O=C=NCc1ccncc1 → O=C=NC[C@H]1C=CN=C[C@@H]1O: 20.6 ± 0.8, 76.5 ± 0.8
- BO.O=C=NCc1ccccc1 → O=C=NCC1=CC(BO)C=CC1: -0.1 ± 0.8, 46.1 ± 0.9
- O.O=C=NC[SiH3] → OC(O)=NC[SiH3]: -1.9 ± 0.4, 43.7 ± 0.4
- C#N.O=C=NCC(F)F → C=NC(=O)/N=C/C(F)F: 10.7 ± 0.6, 48.7 ± 0.7
- BO.NC(=O)CN=C=O → BO/C(O)=N\CC(N)=O: 0.7 ± 0.6, 45.2 ± 0.6
- C1=CCC=C1.COCCN=C=O → COC[C@H](N=C=O)[C@H]1C=CCC1: -21.3 ± 0.8, 53.9 ± 0.8
- CO.N#CCCN=C=O → COC(=O)NCCC#N: -29.1 ± 0.6, 28.2 ± 0.6
- C#N.O=C=NCCCl → C=NC(=O)/N=C/CCl: 7.7 ± 0.6, 48.2 ± 0.6
- BO.CCN=C=O → CC/N=C/OBO: -41.9 ± 0.5, 21.9 ± 0.5
- COC(=O)CN=C=O.CS → COC(O)(CN=C=O)SC: 3.6 ± 0.7, 39.8 ± 0.7
- C=CO.CC(C)(C)CN=C=O → CC(C)(C)CNC(=O)CC=O: -26.9 ± 0.8, 18.9 ± 0.8
- CN(C)CN=C=O.Cl → CN(C)CNC(=O)Cl: -14.8 ± 0.6, 21.3 ± 0.6
- C#N.O=C=NCC1CC1 → C=NC(=O)/N=C/C1CC1: 3.0 ± 0.6, 47.7 ± 0.6
- BC.CN=C=O → CBO/C=N/C: -40.1 ± 0.4, 5.2 ± 0.4